Lowest calculated barriers found (gas phase, electronic energies; reactants and products apart)

reaction, reaction energy, barrier (kJ/mol)
C/C=C\C(=N)N(C)CC>>C=C/C=C(\N)N(C)CC,26 ± 3,181 ± 3
C/C=C\C(=N)N(C)CC>>C/C=C\C(N)=N\C.C=C,91 ± 3,250 ± 3
C/C=C\C(=N)N(C)CC>>C/C=C\C#N.CCNC,48 ± 3,256 ± 3
C/C=C\C(=N)N(C)CC>>CC=C=C([NH-])[NH+](C)CC,235 ± 3,302 ± 3
C[C@H]1C(=S)[C@@H]1C.NC1CC=CN1>>C[C@H]1C(S[C@H]2C=N[C@@H](N)C2)[C@@H]1C,-152 ± 4,84 ± 4
N=C[C@]12NC(=O)[C@H]1O2>>N=CC(=N)C=O.[C-]#[O+],-85 ± 2,94 ± 3
N=C[C@]12NC(=O)[C@H]1O2>>N=Cc1[nH+]c([O-])co1,-103 ± 3,141 ± 9
N=C[C@]12NC(=O)[C@H]1O2>>N=CC1=NC(=O)C1O,-48 ± 2,249 ± 2
C[C@]12C=CC[C@@]1(Cl)C2>>C=C1CC=CC1(C)Cl,-31 ± 2,163 ± 9
C[C@]12C=CC[C@@]1(Cl)C2>>CC1=CCC=C(Cl)C1,-60 ± 2,217 ± 2
C[C@]12C=CC[C@@]1(Cl)C2>>CC1=CC=CC(Cl)C1,-61 ± 2,221 ± 3
C[C@]12C=CC[C@@]1(Cl)C2>>C=C/C=C(/C)C(=C)Cl,32 ± 2,229 ± 9
C[C@]12C=CC[C@@]1(Cl)C2>>CC1=CC=CC1(C)Cl,-47 ± 2,236 ± 2
C[C@]12C=CC[C@@]1(Cl)C2>>CC1=CCCC(Cl)=C1,-57 ± 2,267 ± 2
CC=C(Cl)Cl.O[C@]1(Cl)C[C@@H]1F>>CCC(Cl)(Cl)O[C@]1(Cl)C[C@@H]1F,-68 ± 3,213 ± 3
CC=C(Cl)Cl.O[C@]1(Cl)C[C@@H]1F>>C[C@@H](O[C@]1(Cl)C[C@@H]1F)C(Cl)Cl,-72 ± 3,227 ± 3
O=C(F)C(=O)C1=NOS1>>O=C(F)C12O[S+]1/C2=N\[O-],89 ± 3,121 ± 3
O=C(F)C(=O)C1=NOS1>>O=S=C1N=C(F)OC1=O,-199 ± 3,229 ± 3